[1,6] hydrogen shift, calculated reaction energy and barrier (electronic energies, gas phase; closed-shell steps only)

reaction energy, barrier in kcal/mol
- N=C(N=O)/N=C\SN → N=[S+]/C=N\C(N)=N\[O-]: +11 ± 1, 31 ± 1
- N=C(N=O)/N=C\SN → N=[S+]/C=N\C(N)=N/[O-]: +14 ± 1, 32 ± 1
- C=C(N=O)C(C)(C)SC → C=[S+]C(C)(C)C(=C)[N-]O: +39 ± 2, 48 ± 2
- CN1NC(=O)B1C(=S)C#N → C=[N+]1NC(=O)B1C([S-])=C=N: +37 ± 2, 68 ± 2